Calculated relative energies of isomers, kcal/mol (electronic energies, gas phase; best shapes found; from a machine-learned potential)

C/C(CF)=C(/N)C=O < C=C(CF)C(=N)CO < C=C(CF)/C(N)=C\O
0, 11 ± 1, 16 ± 1

---

C=CC(N)(O)F < C[C@H]1O[C@@]1(N)F < N[C@]1(O)C[C@H]1F
0, 13 ± 1, 22 ± 1

---

CC1=CC(=O)C(C)(O)OCO1 < C/C=C1/OC(C)(OCO)C1=O < CC#CC(=O)C(C)(O)OCO < C=C=C=C(O)C(C)(O)OCO
0, 28 ± 1, 31 ± 1, 53 ± 1

---

CC1CC(=O)N1O < CC1CN(O)C1=O < CC1=C(O)N(O)C1 < CC1C[NH+]([O-])C1=O
0, 2 ± 1, 26 ± 1, 33 ± 1

---

C/C(N)=C(/C)CC(=S)S < C/C(=C\C(=S)S)C(C)N ≈ C/C(N)=C(/C)C=C(S)S < C[C@H]1[C@H](C(=S)S)[C@@]1(C)N < C/C(N)=C(/C)[C@H]1S[C@H]1S < C=C(N)/C(C)=C\C(S)S < CC1=CC(S)(S)C1(C)N
0, 5 ± 1, 5 ± 1, 8 ± 1, 9 ± 1, 11 ± 1, 15 ± 1

---

OC1CCN=C1C(O)(F)F < C=C/C(=N\CO)C(O)(F)F < [O-][N+]1=C(C(O)(F)F)CCC1 < OC(F)(F)[C@]1(O)[C@H]2CCN21 < ON1CCC=C1C(O)(F)F
0, 20 ± 1, 29 ± 1, 38 ± 1, 39 ± 1

---

C[C@H]1[C@@H]2CC[C@@H]2C(=O)N1S < C=CC(=O)N(S)C(C)C=C < CC1C2CCC2C(=O)[NH+]1[S-] < C=C[C@@H]1CC[C@@H]1/C(O)=N/S
0, 20 ± 1, 24 ± 1, 27 ± 1

---

CC1CN=C[SiH2]O[SiH2]1 < CC1([SiH3])CN=C[SiH2]O1 < C/C([SiH3])=C\N=C/[SiH2]O < C=C([SiH3])C/N=C\[SiH2]O < C=NC[SiH2]OC(=C)[SiH3] < CC(=[SiH2])C/N=C\[SiH2]O < CC1([SiH3])CN[C][SiH2]O1 ≈ C=NC[SiH2]OC(C)=[SiH2]
0, 46 ± 1, 47 ± 1, 52 ± 1, 60 ± 1, 71 ± 1, 80 ± 1, 80 ± 1

---

NC1C/C1=C\C(=O)F < C=C(C=[NH2+])/C=C(/[O-])F < NC1C=C1/C=C(\O)F < NC1CC1=C=C(O)F
0, 7 ± 2, 30 ± 1, 41 ± 1

---

CC(C)C(=N)CC=O < C=C(/N=C/O)C(C)C < CC(C)C1=NC(O)C1 < CC(C)=C1CC(O)N1
0, 1 ± 1, 12 ± 1, 13 ± 1